Easiest reactions found, calculated (gas phase, no zero-point energy; relative to separate molecules)

[SiH4].c1c[nH]c(-c2cccs2)c1

| product | barrier (kcal/mol) | reaction energy (kcal/mol) |
|---|---|---|
| [SiH3]C1(c2cccs2)C=CCN1 | 41.4 ± 0.8 | +3.8 ± 0.8 |
| [SiH3]C1(c2ccc[nH]2)C=CCS1 | 42.6 ± 0.8 | -7.4 ± 0.8 |
| [SiH3][C@H]1C=C[C@H](c2cccs2)N1 | 42.7 ± 0.8 | +3.9 ± 0.8 |
| [SiH3]C1C=CN/C1=C1/CC=CS1 | 44.1 ± 0.8 | +9.3 ± 0.8 |
| [SiH3]C1C=CS/C1=C1/CC=CN1 | 45.8 ± 0.8 | +9.6 ± 0.8 |
| [SiH3]C1C=CS/C1=C1\CC=CN1 | 63.0 ± 2.1 | +9.9 ± 0.8 |
| [SiH3]C1(c2ccc[nH]2)CC=CS1 | 65.6 ± 0.8 | -6.7 ± 0.8 |
| [SiH3]C1CC=C(c2cccs2)N1 | 73.7 ± 0.8 | -2.9 ± 0.8 |